Loss of methane, calculated barrier (electronic energies, gas phase; closed-shell steps only)

(barrier; kcal/mol)
COC(C)/C(C)=C(\Cl)C(C)=N | C.COC(C)/C(C)=C(\Cl)C#N | 102 ± 1
C=C(C)OCC(C)O | C.C=C(C)OCC=O | 95 ± 2
C[C@H]1CS[SiH2][C@]1(C)O | C.CC1CS[SiH2]C1=O | 89 ± 1
BCC(C)(CF)/C(=C/O)CC | BCC(C)(CF)C(=C)C=O.C | 66 ± 1
C[C@]1(O)C[C@@H](Br)CO1 | C.O=C1CC(Br)CO1 | 85 ± 1
CC[C@]1(C)CC[C@@]1(C)O | C.CCC1(C)CCC1=O | 89 ± 1
CCNCCN(C)C(C)=O | C.CCN1CCN(C)C1=O | 114 ± 1
CS/N=C(\CCl)OCF | C.FCO/C(=C/Cl)N=S | 82 ± 2
COC(CCl)C(=O)C(C)C | C.CC(C)C(=O)C(=O)CCl | 86 ± 2
CCC(C)(N)N=C=C=O | C.CCC(=N)N=C=C=O | 106 ± 1